Lowest calculated barriers found (gas phase, no zero-point energy; reactants and products apart; closed-shell steps only; from a machine-learned potential)

reaction, barrier, reaction energy (kcal/mol)
CCSSC[NH2+][BH2-]C(=O)Cl >> BNCSSCC.Cl.[C-]#[O+]  20 ± 1  15 ± 1
CNCOC=O.NOC1CN1Cl >> CN[C@@H](OC=O)[C@@H](CNCl)ON  70 ± 1  -30 ± 1
O=C1C[C@@H]2S[C@H]12.ON1CC1=S >> ON1C=C1S[C@@]1(O)C[C@@H]2S[C@@H]21  44 ± 1  8 ± 1
CNN(C)C=O >> C/N=C/O.C=N  58 ± 1  9 ± 1
CNN(C)C=O >> C=NC=O.CN  67 ± 1  11 ± 1
CNN(C)C=O >> CN/N=C/OC  77 ± 1  18 ± 1
CCC(NOC)SC >> CC/C=N/OC.CS  52 ± 1  10 ± 1
CCC(NOC)SC >> CCC(=N)SC.CO  60 ± 1  -27 ± 1
OC1CCSO1 >> O=CCCSO  41 ± 1  6 ± 1
OC1CCSO1 >> O/C=C/CSO  68 ± 1  13 ± 1
OC1CCSO1 >> OC(O)CC=S  75 ± 1  -2 ± 1
OC1CCSO1 >> CCSOC=O  84 ± 1  -3 ± 1
CCSN=C=C1C=NC=N1 >> CC=S.N#CC1C=NC=N1  34 ± 1  4 ± 1
CCSN=C=C1C=NC=N1 >> C1=NC=N/C1=C\[N-][S+]1CC1  50 ± 2  17 ± 1
CC(C)C(O)N(C)CO >> C=O.CNC(O)C(C)C  40 ± 1  18 ± 1